Easiest computed reactions found for O=C(O)c1ccccn1, by partner (electronic energies, gas phase; relative to separate molecules; ±0.9 kcal/mol)

| partner | products | barrier (kcal/mol) | reaction energy (kcal/mol) |
|---|---|---|---|
| dimethylborane | CB(C)OC(O)c1ccccn1 | 9 | -36 |
| ozone | O=C(O)C1=N[C@H]2OOO[C@H]2C=C1 | 18 | -19 |
| formonitrile oxide | O=C(O)C1=CC=CC2ON=CN12 | 20 | -11 |
| nitrone | CN1C[C@H]2C=CC=N[C@@]2(C(=O)O)O1 | 27 | 7 |
| 1,3-butadiene | C=C[C@H]1C[C@H]2C=C[C@@H]1N=C2C(=O)O | 32 | 1 |
| methyl vinyl ether | CO[C@H]1C[C@@H]2C=C[C@H]1N=C2C(=O)O | 35 | 2 |
| furan | O=C(O)C1=N[C@H]2C=C[C@@H]1[C@H]1C=CO[C@H]12 | 40 | 13 |
| imidazole | O=C(O)C1=N[C@H]2C=C[C@@H]1[C@H]1N=CN[C@H]12 | 42 | 16 |
| hydrogen sulfide | OC(O)=C1N=CC=CC1S | 42 | 28 |